Calculated reactions, lowest barriers found (electronic energies, gas phase; relative to separate molecules; products apart, ions in contact; closed-shell steps only)

Start: CSCC(OC(C)=O)c1ccc(N)cc1

| product | barrier (kcal/mol) | reaction energy (kcal/mol) |
|---|---|---|
| CSC/C=C1\C=CC(N)=CC1OC(C)=O | 52.4 ± 1.1 | 27.9 ± 1.1 |
| CSCC(OC(C)=O)C1=CCC(=N)C=C1 | 83.2 ± 1.1 | 26.9 ± 1.1 |

Start: O=NC1(F)OCCCO1

| product | barrier (kcal/mol) | reaction energy (kcal/mol) |
|---|---|---|
| O=CCCO/C(F)=N\O | 46.1 ± 2.1 | -3.8 ± 0.6 |
| O=NCCCOC(=O)F | 58.3 ± 0.7 | -15.7 ± 0.6 |
| O=NC(=O)OCCCF | 74.7 ± 0.6 | -1.0 ± 2.1 |
| C=CCOC(O)(F)N=O | 79.8 ± 0.7 | 9.2 ± 0.6 |
| C[C@@H]1CO[C@@](F)(N=O)O1 | 87.7 ± 0.6 | -3.0 ± 0.7 |

Start: CC(=[OH+])C(F)F

| product | barrier (kcal/mol) | reaction energy (kcal/mol) |
|---|---|---|
| CC(O)[C+](F)F | 34.0 ± 0.4 | 23.6 ± 0.4 |
| C[C+](F)C(O)F | 41.1 ± 0.4 | 21.8 ± 0.4 |
| C.[O+]#CC(F)F | 66.3 ± 0.4 | 37.7 ± 0.4 |
| CC#[O+].FCF | 97.1 ± 2.0 | -4.0 ± 0.4 |

Start: C#CCNOC.CC[Si](C)(N)Br

| product | barrier (kcal/mol) | reaction energy (kcal/mol) |
|---|---|---|
| C=C(CNOC)C[Si](N)(Br)CC | 77.6 ± 0.8 | -38.0 ± 0.8 |
| CC[Si](C)(Br)N/C=C\CNOC | 83.3 ± 0.8 | -37.3 ± 0.8 |

Start: C/N=C/N1CO1.CN(O)CS

| product | barrier (kcal/mol) | reaction energy (kcal/mol) |
|---|---|---|
| CN(O)CSN(C)CN1CO1 | 79.3 ± 0.8 | -5.5 ± 0.8 |

Start: C=COC1=NCC1=O

| product | barrier (kcal/mol) | reaction energy (kcal/mol) |
|---|---|---|
| C=C=O.C=COC#N | 51.8 ± 2.1 | 15.1 ± 0.6 |
| C[C@@H]1O[C@]12N=CC2=O | 75.5 ± 0.6 | 9.3 ± 0.6 |
| C[C@@H]1O[C@@]12N=CC2=O | 76.1 ± 0.7 | 9.1 ± 0.6 |
| C=CO/C=N/C=C=O | 77.4 ± 0.6 | 1.4 ± 0.6 |
| C#C.O=C1CN=C1O | 80.9 ± 0.6 | 29.7 ± 0.6 |
| C=COC1=NC=C1O | 99.5 ± 0.6 | 42.8 ± 0.6 |